Easiest reactions found, calculated (electronic energies, gas phase; products apart; ±2 kJ/mol)

reaction, barrier, reaction energy (kJ/mol)
N=C=C(O)SC(=O)S >> N=C=C(O)SC(O)=S  138  +24
N=C=C(O)SC(=O)S >> N=C=C=O.OC(=S)S  139  +143
N=C=C(O)SC(=O)S >> N=C=C(O)S.O=C=S  154  -11
O=C[C@@H](O)[C@@H](O)CS >> O/C=C\O.O=CCS  162  +109
O=C[C@@H](O)[C@@H](O)CS >> C=S.O=CC(O)CO  352  +124
O=C[C@@H](O)[C@@H](O)CS >> CS.O=CC(O)C=O  383  +79